Loss of ethane, calculated barrier and reaction energy (gas phase, electronic energies; products apart; closed-shell steps only; machine-learned potential, ±0.7 kcal/mol)

barrier, reaction energy in kcal/mol
CC[C@@](C)(N)[C@@H](F)OC=N | CC.CC(=N)C(F)OC=N | 104 | +19
CC[C@@](N)(ON)O[C@@H](C)OC | CC.COC(C)OC(=N)ON | 100 | +10
CCC1(/C=C\O)CNCO1 | CC.O=C/C=C1\CNCO1 | 69 | +10
CCCNSC(N)=O | C=NSC(N)=O.CC | 102 | +19
CC[Si](C)(O)CF | CC.C[Si](=O)CF | 70 | +41